[R]CCOC=O (loss of formic acid): calculated barriers for 28 substituents R (gas phase, electronic energies; closed-shell steps only; lowest routes found)

R = methoxycarbonyl: COC(=O)CCOC=O → C=CC(=O)OC.O=CO

barrier, kJ/mol
COC(=O)CCOC=O → C=CC(=O)OC.O=CO: 196 ± 2
NC(=O)CCOC=O → C=CC(N)=O.O=CO: 198 ± 2
O=COCC[SiH3] → C=C[SiH3].O=CO: 206 ± 2
CP(C)CCOC=O → C=CP(C)C.O=CO: 215 ± 2
O=COCCC(F)(F)F → C=CC(F)(F)F.O=CO: 219 ± 3
CSCCOC=O → C=CSC.O=CO: 221 ± 2
O=COCCS → C=CS.O=CO: 221 ± 2
O=COCCCCO → C=CCCO.O=CO: 222 ± 1
O=COCCc1ccco1 → C=Cc1ccco1.O=CO: 223 ± 2
O=COCCC(F)F → C=CC(F)F.O=CO: 224 ± 2
CC(C)CCOC=O → C=CC(C)C.O=CO: 225 ± 1
O=COCCCF → C=CCF.O=CO: 225 ± 2
O=COCCC1CCC1 → C=CC1CCC1.O=CO: 226 ± 2
CCCCOC=O → C=CCC.O=CO: 226 ± 1
COCCCOC=O → C=CCOC.O=CO: 227 ± 1
CCOC=O → C=C.O=CO: 227 ± 1
C=CCCCOC=O → C=CCC=C.O=CO: 228 ± 1
CCCOC=O → C=CC.O=CO: 228 ± 1
NCCOC=O → C=CN.O=CO: 229 ± 2
C=C(C)CCOC=O → C=CC(=C)C.O=CO: 232 ± 1
O=COCCCl → C=CCl.O=CO: 232 ± 2
COCCOC=O → C=COC.O=CO: 232 ± 1
CC(=O)CCCOC=O → C=CCC(C)=O.O=CO: 233 ± 2
CN(C)CCOC=O → C=CN(C)C.O=CO: 238 ± 2
O=COCCOC(F)(F)F → C=COC(F)(F)F.O=CO: 239 ± 3
CC(=O)OCCOC=O → C=COC(C)=O.O=CO: 240 ± 2
O=COCCO → C=CO.O=CO: 240 ± 1
O=COCCF → C=CF.O=CO: 243 ± 2